Isomers by computed energy, kcal/mol (gas phase, no zero-point energy; best shapes found)

| isomer | energy |
|---|---|
| C/C=C\C=C(/F)[SiH2]OC | 0.0 |
| C=C/C=C\C(F)[SiH2]OC | 8.0 ± 0.6 |
| CC/C=C/C(F)=[SiH]\OC | 29.4 ± 0.6 |
| CC/C=C\C(F)=[SiH]/OC | 31.9 ± 0.6 |

---

| isomer | energy |
|---|---|
| COC1=CC([SiH2]C)CC1 | 0.0 |
| CCC(=C=C[SiH2]C)OC | 26.1 ± 0.6 |
| CC[C@H](OC)C1=C[Si@@H]1C | 30.7 ± 0.6 |
| C=[O+][C-](/C=C\[SiH2]C)CC | 58.3 ± 2.1 |